Calculated reaction path (gas phase, no zero-point energy; ±3 kJ/mol)

CC1=C(C(C)C)N1C(C)Br → Br.C=C=C(/N=C/C)C(C)C (loss of hydrogen bromide)

Reactant (Å):
C 1.60 2.47 0.44
C 0.97 1.15 0.30
C 0.17 0.19 0.56
C -0.89 -0.56 1.26
C -1.93 -1.10 0.28
C -1.53 0.32 2.32
N 1.34 -0.14 -0.35
C 0.93 -0.23 -1.74
C 1.11 -1.64 -2.26
Br 2.05 0.98 -2.83
H 1.59 3.01 -0.51
H 2.64 2.33 0.73
H 1.09 3.06 1.20
H -0.40 -1.42 1.74
H -2.68 -1.69 0.81
H -1.47 -1.74 -0.48
H -2.44 -0.28 -0.23
H -2.31 -0.23 2.85
H -0.80 0.66 3.05
H -1.99 1.20 1.86
H -0.08 0.15 -1.90
H 0.81 -1.72 -3.30
H 0.49 -2.31 -1.66
H 2.15 -1.94 -2.15

Transition state (Å), 95 kJ/mol above it:
C 1.40 2.49 0.22
C 0.66 1.32 0.54
C 0.23 0.11 0.63
C -0.73 -0.66 1.46
C -1.83 -1.25 0.58
C -1.29 0.20 2.58
N 1.03 -0.49 -0.40
C 0.70 -0.28 -1.67
C 1.02 -1.42 -2.60
Br 2.15 1.31 -2.81
H 1.85 2.26 -0.78
H 2.19 2.71 0.93
H 0.75 3.35 0.07
H -0.15 -1.48 1.89
H -2.48 -1.89 1.18
H -1.41 -1.84 -0.23
H -2.44 -0.45 0.15
H -1.96 -0.38 3.21
H -0.50 0.60 3.21
H -1.86 1.04 2.17
H -0.15 0.34 -1.91
H 0.88 -1.12 -3.63
H 0.34 -2.24 -2.36
H 2.04 -1.75 -2.45

Product (Å), at -71 kJ/mol:
C 0.67 2.59 0.27
C 0.37 1.32 0.33
C 0.17 0.02 0.45
C -0.55 -0.61 1.61
C -1.81 -1.33 1.11
C -0.88 0.38 2.71
N 0.69 -0.90 -0.50
C 0.47 -0.68 -1.73
C 1.04 -1.57 -2.79
Br 2.57 2.12 -2.93
H 1.85 2.00 -1.70
H 1.58 2.98 0.71
H 0.01 3.30 -0.22
H 0.14 -1.37 2.00
H -2.29 -1.86 1.93
H -1.56 -2.04 0.33
H -2.51 -0.60 0.70
H -1.39 -0.12 3.53
H 0.01 0.86 3.10
H -1.55 1.16 2.33
H -0.14 0.16 -2.05
H 1.68 -0.99 -3.44
H 0.24 -1.98 -3.41
H 1.60 -2.38 -2.34

Bond lengths, start to saddle to product (Å; atoms in order): C1–H11 1.09, 1.12, 2.36; C2–N7 1.50, 2.07, 2.39; C8–Br10 1.98, 2.43, 3.70; Br10–H11 3.12, 2.26, 1.43


C=N[C@@]1(C)[C@H](C)OCN1C → C/N=C(/C)C(C)O/C=N/C

Reactant (Å):
C -1.30 2.01 -0.51
N -0.76 1.47 0.50
C -0.30 0.06 0.45
C -0.59 -0.54 1.80
C -0.83 -0.75 -0.74
C -0.77 -2.25 -0.57
O 0.02 -0.36 -1.83
C 1.17 0.28 -1.30
N 1.13 0.04 0.13
C 2.00 0.93 0.87
H -1.58 3.06 -0.44
H -1.51 1.50 -1.45
H -1.66 -0.63 1.95
H -0.20 0.11 2.58
H -0.13 -1.52 1.89
H -1.85 -0.45 -0.99
H -1.00 -2.72 -1.52
H -1.50 -2.59 0.17
H 0.23 -2.56 -0.26
H 1.13 1.35 -1.54
H 2.07 -0.15 -1.74
H 3.03 0.71 0.61
H 1.80 1.99 0.67
H 1.88 0.76 1.94

Transition state (Å), 144 kJ/mol above it:
C -0.76 1.97 -0.71
N -0.78 1.38 0.52
C -0.40 0.03 0.49
C -0.59 -0.62 1.84
C -0.88 -0.82 -0.71
C -0.82 -2.32 -0.54
O 0.03 -0.45 -1.80
C 1.03 0.27 -1.23
N 1.09 0.07 0.09
C 2.00 0.93 0.84
H -0.84 3.05 -0.68
H -1.33 1.53 -1.54
H -1.65 -0.80 2.01
H -0.25 0.07 2.61
H -0.05 -1.56 1.92
H -1.88 -0.50 -1.02
H -1.06 -2.80 -1.49
H -1.55 -2.64 0.20
H 0.17 -2.63 -0.22
H 0.38 1.66 -1.21
H 1.90 0.46 -1.84
H 3.02 0.64 0.60
H 1.84 1.98 0.61
H 1.83 0.78 1.90

Product (Å), at -5 kJ/mol:
C -1.43 2.28 -0.53
N -1.30 1.50 0.69
C -1.07 0.25 0.64
C -0.99 -0.50 1.93
C -0.95 -0.54 -0.67
C -0.76 -2.04 -0.52
O 0.05 0.02 -1.55
C 1.30 0.14 -1.07
N 1.66 -0.20 0.08
C 3.06 0.03 0.42
H -2.12 3.10 -0.34
H -1.77 1.72 -1.40
H -1.80 -1.22 2.02
H -1.06 0.21 2.75
H -0.05 -1.04 2.00
H -1.87 -0.36 -1.23
H -0.68 -2.48 -1.51
H -1.62 -2.47 -0.03
H 0.13 -2.27 0.05
H -0.46 2.72 -0.78
H 1.95 0.59 -1.83
H 3.53 -0.91 0.69
H 3.63 0.49 -0.40
H 3.11 0.69 1.28

Bond lengths, start to saddle to product (Å; atoms in order): C3–N9 1.46, 1.54, 2.83; C8–H20 1.10, 1.54, 3.13; C1–H20 2.72, 1.28, 1.09


BCNC(Cl)=C=C=O → BCN=C=C=C=O.Cl (loss of hydrogen chloride)

Reactant (Å):
B -1.85 -1.18 1.29
C -0.53 -0.50 0.82
N -0.57 0.09 -0.49
C 0.50 0.67 -1.05
Cl 0.15 1.30 -2.65
C 1.71 0.75 -0.46
C 2.85 1.25 -0.80
O 3.94 1.65 -0.97
H -1.86 -1.68 2.37
H -2.82 -1.19 0.61
H -0.23 0.25 1.57
H 0.28 -1.24 0.87
H -1.43 0.08 -1.02

Transition state (Å), 153 kJ/mol above it:
B -1.84 -1.59 0.97
C -0.48 -0.83 0.96
N -0.37 0.17 -0.11
C 0.70 0.78 -0.41
Cl -1.09 1.67 -2.27
C 1.86 1.27 -0.49
C 2.94 1.67 -1.08
O 3.91 2.06 -1.55
H -1.98 -2.43 1.80
H -2.70 -1.33 0.20
H -0.34 -0.35 1.93
H 0.34 -1.55 0.87
H -1.12 0.50 -0.81

Product (Å), at 51 kJ/mol:
B -1.82 -1.52 0.86
C -0.40 -0.91 1.07
N 0.01 0.11 0.12
C 1.03 0.69 -0.14
Cl -2.17 1.26 -2.20
C 2.03 1.42 -0.48
C 3.11 1.74 -1.08
O 4.10 2.10 -1.58
H -2.16 -2.36 1.62
H -2.54 -1.15 -0.01
H -0.37 -0.49 2.08
H 0.34 -1.72 1.08
H -1.35 0.82 -1.31

Bond lengths, start to saddle to product (Å; atoms in order): N3–H13 1.00, 1.08, 2.10; C4–Cl5 1.75, 2.73, 3.85; Cl5–H13 2.57, 1.87, 1.29